Lowest calculated barriers found (gas phase, electronic energies; products apart; closed-shell steps only; ±0.6 kcal/mol)

CC1CC(C(=O)O)=CO1
- CC/C=C(\C=O)C(=O)O: ΔE 7 kcal/mol   barrier 59 kcal/mol
- C=CC/C(=C\O)C(=O)O: ΔE 12 kcal/mol   barrier 60 kcal/mol
- C/C=C\C(C=O)C(=O)O: ΔE 12 kcal/mol   barrier 67 kcal/mol
- C=CCC(C=O)C(=O)O: ΔE 12 kcal/mol   barrier 70 kcal/mol

C/C=C(C)\C(N)=C(/C)C(C)F
- C/C=C(/C)C(=N)/C(C)=C/C.F: ΔE 9 kcal/mol   barrier 23 kcal/mol  (loss of hydrogen fluoride)
- C/C=C(/C)C(=N)/C(C)=C\C.F: ΔE 12 kcal/mol   barrier 30 kcal/mol  (loss of hydrogen fluoride)
- C=C/C(C)=C(/N)[C@H](C)[C@H](C)F: ΔE 0 kcal/mol   barrier 37 kcal/mol  ([1,5] hydrogen shift)
- C=C(/C(N)=C(/C)CC)C(C)F: ΔE 3 kcal/mol   barrier 41 kcal/mol  ([1,5] hydrogen shift)